[1,5] hydrogen shift: 10 computed examples (electronic energies, gas phase; closed-shell steps only)

(barrier, reaction energy; kcal/mol)
CC(=O)O/C(C)=[NH+]\S>>CC(=[OH+])O/C(C)=N\S  51.2 ± 0.6  19.2 ± 0.6
C/C=C\C=C1CCC1>>C=C/C=C\C1CCC1  39.8 ± 0.4  1.7 ± 0.3
C=C(C)C1=C(N)/C(=N/SC)C1>>CS/N=C1\CC(=C(C)C)C1=N  35.4 ± 0.8  0.7 ± 0.8
CC(C)=C(C)/C(Cl)=C(/N)O>>C/C(=C(\Cl)C(N)=O)C(C)C  21.1 ± 0.7  -17.7 ± 0.7
N=C1CC=CN=C1O>>N=C1C=CC=NC1O  53.3 ± 0.6  9.7 ± 0.6
[S-]Cc1ccco1>>SCc1cc[c-]o1  77.9 ± 0.5  39.4 ± 0.5
CC1CC[SiH2]OC1=C=O>>CC1CC[SiH-]OC1=C=[OH+]  76.2 ± 2.1  68.3 ± 2.1
C/C=C1/OCN=CC1=O>>C=CC1=C(O)C=NCO1  35.4 ± 0.6  5.9 ± 0.6
C=C(S)/C(O)=C/C>>C=C/C(O)=C(\C)S  71.6 ± 0.5  -3.1 ± 0.5
NC1=NC(=S)CCC1>>N=C1CCCC(S)=N1  83.0 ± 0.6  5.9 ± 0.6